Calculated reactions, lowest barriers found (gas phase, no zero-point energy; products apart; closed-shell steps only; from a machine-learned potential, ±0.6 kcal/mol)

N=C(O)CC(=S)OCO
- C=O.N=C(O)CC(=O)S: Ea = 24.1 kcal/mol, reaction energy 14.1 kcal/mol  (loss of formaldehyde)
- NC(=O)CC(=S)OCO: Ea = 42.0 kcal/mol, reaction energy -7.6 kcal/mol  ([1,3] hydrogen shift)
- C=C(S)OCO.N=C=O: Ea = 45.3 kcal/mol, reaction energy 21.5 kcal/mol  (loss of isocyanic acid)
- C=O.N=C(O)CC(O)=S: Ea = 56.2 kcal/mol, reaction energy 16.6 kcal/mol  (loss of formaldehyde)
- C=C(S)OCO.N#CO: Ea = 61.9 kcal/mol, reaction energy 46.1 kcal/mol
- N=C(O)CC1(S)OCO1: Ea = 64.2 kcal/mol, reaction energy 21.4 kcal/mol
CN=C=C(N)C(C)C
- CN[C]C(=N)C(C)C: Ea = 38.7 kcal/mol, reaction energy 14.0 kcal/mol  ([1,4] hydrogen shift)
- C/N=C\[C@]1(N)C[C@@H]1C: Ea = 53.1 kcal/mol, reaction energy 0.5 kcal/mol
- C=CC.CNC#CN: Ea = 64.6 kcal/mol, reaction energy 39.1 kcal/mol  (loss of propene)
- C/C=C(N)\C(C)=N/C: Ea = 84.1 kcal/mol, reaction energy -14.3 kcal/mol  ([1,3] shift of a group)
N#CCCNC(=O)C(N)CN
- N#CCCN/C(O)=C(\N)CN: Ea = 70.7 kcal/mol, reaction energy 27.1 kcal/mol  ([1,3] hydrogen shift)
- C=C=N.C=NC(=O)C(N)CN: Ea = 72.8 kcal/mol, reaction energy 64.4 kcal/mol
- N#CCCN=C=O.NCCN: Ea = 98.2 kcal/mol, reaction energy 26.9 kcal/mol
CN(C)C(N)C(=O)NCC#N
- CN(C)[C@H]1N[C@@]1(O)NCC#N: Ea = 65.0 kcal/mol, reaction energy 35.8 kcal/mol
- CN(C)/C(N)=C(/O)NCC#N: Ea = 78.0 kcal/mol, reaction energy 21.4 kcal/mol  ([1,3] hydrogen shift)
- CN(C)C(N)=C=O.N#CCN: Ea = 88.2 kcal/mol, reaction energy 51.9 kcal/mol